Isomers by computed energy, kcal/mol (electronic energies, gas phase; best shapes found; ±0.6 kcal/mol)

CCC(=O)[C@H]1C[C@@H]1C=O < CCC(=O)/C=C/C=C\O < CCC(=O)[C@H]1[C@@H]2[C@@H](O)[C@H]12 < CC/C(O)=C/C1=CC1O < C/C=C(/O)[C@H]1[C@@H]2[C@@H](O)[C@H]12
0.0, 0.4, 33.2, 37.1, 46.6

---

CC#C/C(C)=C/PC=O < CC1=C=C(C)C(P)=CO1 < CC1=C=C(C)[C@H]2P[C@H]2O1
0.0, 14.7, 23.9

---

NOC1CCC=C1O < C=C1ON[C@H](C)[C@H]1O < C=CC(=O)C(C)ON < C=CC(O)C(=C)ON < C=C(ON)[C@H]1O[C@@H]1C
0.0, 4.9, 8.1, 23.0, 29.7

---

C=NNC(=O)C(=O)Br < N/N=C\C(=O)C(=O)Br < N=N/C=C(/O)C(=O)Br < O=C(Br)C1(O)C=NN1 < O[C@]1(Br)O[C@@]12C=NN2 < O[C@]1(Br)[C@@H]2N=N[C@@]21O
0.0, 3.9, 22.9, 27.1, 53.2, 69.3

---

CCSNC(=O)F < CC(SN)C(=O)F < C[C@H]1SN[C@]1(O)F
0.0, 5.9, 23.5

---

CNC(SN)C(C)=O < CN/C(SN)=C(\C)O < C=C(O)C(NC)SN
0.0, 7.7, 9.1